Calculated reactions (gas phase, electronic energies; relative to separate molecules; closed-shell steps only; from a machine-learned potential)

Reactions of COCN(C)C.Cl

| product | barrier (kJ/mol) | kind |
|---|---|---|
| CCl.CN(C)CO | 231 ± 2 |  |

Reactions of C=P.COCF

| product | barrier (kJ/mol) | kind |
|---|---|---|
| CPCOCF | 189 ± 2 | addition |
| COCCPF | 193 ± 2 |  |
| CCPOCF | 262 ± 2 |  |
| COPCCF | 269 ± 2 |  |

Reactions of CN(O)[C@@](C)(Cl)O[C@@H](O)Br

| product | barrier (kJ/mol) | kind |
|---|---|---|
| CC(=O)[NH+](C)O.O=CBr.[Cl-] | 57 ± 3 |  |
| Br.CN(O)C(C)(Cl)OC=O | 72 ± 3 | loss of hydrogen bromide |
| C=N[C@@](C)(Cl)O[C@@H](O)Br.O | 270 ± 3 | loss of water |

Reactions of C#[N+][O-].COCc1ccc(F)cc1

| product | barrier (kJ/mol) | kind |
|---|---|---|
| COC[C@@]12C=CC(F)=C[C@@H]1ON=C2 | 92 ± 4 | [3+2] cycloaddition |
| COC[C@]12C=C[C@](F)(C=C1)[N+]([O-])=C2 | 169 ± 4 | [4+2] cycloaddition |
| COC(/C=N\O)c1ccc(F)cc1 | 199 ± 4 | addition |

Reactions of COCc1ccco1.CS

| product | barrier (kJ/mol) | kind |
|---|---|---|
| COCC1(SC)C=CCO1 | 151 ± 3 | addition |
| COC[C@@H]1C=C[C@@H](SC)O1 | 161 ± 3 | addition |
| COCC1=CCC(SC)O1 | 210 ± 3 | addition |
| COCC1(SC)CC=CO1 | 214 ± 3 | addition |

Reactions of O=C(O)COCc1ccccc1

| product | barrier (kJ/mol) | kind |
|---|---|---|
| C=C1C=CC=CC1.O=CC(=O)O | 256 ± 2 |  |
| C=C(O)O.O=Cc1ccccc1 | 278 ± 2 |  |
| O=C1COC[C@@H]2C=CC=C[C@H]2O1 | 328 ± 2 |  |
| COCc1ccccc1.O=C=O | 331 ± 2 | loss of carbon dioxide |
| O[C@@]12COCC3=C[C@@H]1C=C[C@H]3O2 | 352 ± 2 |  |
| O=C(O)COCC1=C=CC=CC1 | 465 ± 2 | [1,5] hydrogen shift |

Reactions of C=CC(C)(O)N/C=C\O

| product | barrier (kJ/mol) | kind |
|---|---|---|
| C=CC(C)(O)[NH2+]/C=C\[O-] | 80 ± 3 | [1,4] hydrogen shift |
| C/C(O)=C/CC(O)C=N | 145 ± 3 | [3,3] sigmatropic shift |
| C[C@@]1(O)CC[C@H](C=O)N1 | 164 ± 3 |  |
| C=CC(C)=O.N/C=C\O | 175 ± 3 |  |
| C=CC(C)=O.N=CCO | 192 ± 3 |  |
| C=CC(=C)O.N=CCO | 239 ± 3 |  |
| C=C=C(C)O.N=CCO | 276 ± 3 |  |

Reactions of BCOC(C(C)=O)N(C)C

| product | barrier (kJ/mol) | kind |
|---|---|---|
| B=C.CC(=O)C(O)N(C)C | 374 ± 3 |  |